Addition: 10 computed examples (gas phase, electronic energies; relative to separate molecules; closed-shell steps only)

reaction energy in eV
- C=CCC(C)=C=O.CO → C=CCC(C)C(=O)OC: -1.86 ± 0.02
- CC=C=O.N → CCC(N)=O: -1.66 ± 0.02
- NO.O=C=CCc1ccc(Cl)cc1 → NOC(=O)CCc1ccc(Cl)cc1: -1.76 ± 0.04
- CCCC=C=O.F → CCCC(F)C=O: -0.51 ± 0.02
- CC(S)=C=O.Cl → CC(S)C(=O)Cl: -1.19 ± 0.02
- C#[N+][O-].N#CCC=C=O → C=NOC(C#N)C=C=O: -0.90 ± 0.03
- N=C1CP1.NC(=C=S)CCl → N=C(CCl)C(=S)C1(N)CP1: -1.92 ± 0.03
- CC=C=O.O=CO → C=CC(=O)C(O)O: -0.17 ± 0.01
- C=P.CC#CC(C)=C=O → C=C=C(PC)C(C)=C=O: -1.29 ± 0.03
- C=CC=O.[CH2-][S+](C)C → C[S+](C)CC/C=C\[O-]: -1.13 ± 0.02